Easiest reactions found, calculated (electronic energies, gas phase; products apart; from a machine-learned potential)

NC#CSC(=O)O
* O=C=O.[NH2+]=C=C[S-], Ea = 23.4 ± 0.5 kcal/mol, ΔE 3.4 ± 0.5 kcal/mol
* NC#CS.O=C=O, Ea = 43.0 ± 0.5 kcal/mol, ΔE -5.6 ± 0.5 kcal/mol
* N=C=C1SC1(O)O, Ea = 62.2 ± 0.5 kcal/mol, ΔE 25.0 ± 0.5 kcal/mol
* NC#COC(O)=S, Ea = 66.5 ± 0.5 kcal/mol, ΔE 33.6 ± 0.5 kcal/mol
CC1=C(CBr)C(C#N)=NC1O
* CC1C(O)=NC(C#N)=C1CBr, Ea = 23.0 ± 0.8 kcal/mol, ΔE -12.5 ± 0.8 kcal/mol
* CC1(O)C=NC(C#N)=C1CBr, Ea = 43.1 ± 0.8 kcal/mol, ΔE 4.7 ± 0.8 kcal/mol
* C/C(C=O)=C(\CBr)C(=N)C#N, Ea = 51.1 ± 0.8 kcal/mol, ΔE 12.1 ± 0.8 kcal/mol
* C/C=C(CBr)/C(C#N)=N\C=O, Ea = 82.5 ± 2.1 kcal/mol, ΔE 12.1 ± 0.8 kcal/mol
CC1(N)OC=C1C1=C(Br)N1
* C/C(N)=C(\C=O)C1=C(Br)N1, Ea = 6.0 ± 0.7 kcal/mol, ΔE -29.2 ± 0.7 kcal/mol
COC(=S)C(N)N
* CSC(=O)C(N)N, Ea = 51.2 ± 0.5 kcal/mol, ΔE -14.2 ± 0.5 kcal/mol
* COC(=S)C=N.N, Ea = 55.1 ± 0.5 kcal/mol, ΔE 13.3 ± 0.5 kcal/mol
* CO[C@]1(S)N[C@@H]1N, Ea = 56.8 ± 0.5 kcal/mol, ΔE 25.1 ± 0.5 kcal/mol
* C[NH2+]C(N)C(=O)[S-], Ea = 62.3 ± 0.6 kcal/mol, ΔE -0.3 ± 0.5 kcal/mol
* COC=S.N=CN, Ea = 62.5 ± 0.5 kcal/mol, ΔE 13.5 ± 0.5 kcal/mol
* C=O.NC(N)[C]S, Ea = 92.6 ± 0.5 kcal/mol, ΔE 73.4 ± 0.5 kcal/mol